Lowest calculated barriers found (gas phase, electronic energies; reactants and products apart; closed-shell steps only)

**CPC1=C(C)C1.O=C(F)C1CC1**
  C/P=C1\C[C@@]1(C)[C@](O)(F)C1CC1   activation energy 31.6 ± 0.8 kcal/mol   ΔE -19.1 ± 0.8 kcal/mol  (addition)
  C=C1C[C@@]1(PC)[C@@](O)(F)C1CC1   activation energy 35.5 ± 0.8 kcal/mol   ΔE -13.1 ± 0.8 kcal/mol  (addition)
  C/P=C1/C[C@@]1(C)O[C@H](F)C1CC1   activation energy 37.7 ± 0.8 kcal/mol   ΔE -4.7 ± 0.8 kcal/mol  (addition)
  CP[C@@]12C[C@]1(C)CC[C@@H]2C(=O)F   activation energy 62.1 ± 2.2 kcal/mol   ΔE -68.4 ± 0.8 kcal/mol
**O=C1N[C@@H](C(F)(F)F)[C@H]1CCl**
  N=CC(F)(F)F.O=C=CCCl   activation energy 57.6 ± 2.1 kcal/mol   ΔE 39.0 ± 0.8 kcal/mol  (retro-[2+2] cycloaddition)
  FC(F)(F)/C=C\CCl.N=C=O   activation energy 59.5 ± 0.8 kcal/mol   ΔE 11.5 ± 0.8 kcal/mol  (retro-[2+2] cycloaddition)
  OC1=N[C@@H](C(F)(F)F)[C@H]1CCl   activation energy 64.7 ± 0.8 kcal/mol   ΔE 15.0 ± 0.8 kcal/mol  ([1,3] hydrogen shift)
  O=C1N[C@@H](C(F)(F)F)C[C@H]1Cl   activation energy 75.1 ± 0.8 kcal/mol   ΔE -18.6 ± 0.8 kcal/mol
  F.O=C1NC(=C(F)F)C1CCl   activation energy 79.1 ± 0.8 kcal/mol   ΔE 33.2 ± 0.8 kcal/mol  (loss of hydrogen fluoride)
  OC1=C(CCl)C(C(F)(F)F)N1   activation energy 88.5 ± 0.8 kcal/mol   ΔE 26.2 ± 0.8 kcal/mol  ([1,3] hydrogen shift)
  O=C1NC(F)(F)[C@@H](F)[C@H]1CCl   activation energy 91.2 ± 0.8 kcal/mol   ΔE -14.4 ± 0.8 kcal/mol
**C=C(CCCC)OCC**
  C=C.CCCCC(C)=O   activation energy 50.7 ± 0.4 kcal/mol   ΔE 7.2 ± 0.4 kcal/mol  (loss of ethylene)
  C=CCCCC.CC=O   activation energy 82.6 ± 0.4 kcal/mol   ΔE 12.0 ± 0.4 kcal/mol  (loss of acetaldehyde)
**OC1=NC=C(Cl)SC1**
  O=C1CSC(Cl)=CN1   activation energy 35.4 ± 0.6 kcal/mol   ΔE -9.6 ± 0.6 kcal/mol  ([1,3] hydrogen shift)
  C=C(O)/N=C\C(=S)Cl   activation energy 43.6 ± 2.1 kcal/mol   ΔE 31.2 ± 0.6 kcal/mol  (ring opening)
  OC1=CSC(Cl)C=N1   activation energy 52.9 ± 0.6 kcal/mol   ΔE 7.9 ± 0.6 kcal/mol  ([1,5] hydrogen shift)
  OC1C=[S+][C-](Cl)C=N1   activation energy 83.5 ± 2.1 kcal/mol   ΔE 39.7 ± 0.6 kcal/mol  ([1,2] hydrogen shift)
  OC1=N/C(=C/Cl)SC1   activation energy 107.6 ± 0.6 kcal/mol   ΔE -3.7 ± 0.6 kcal/mol
**C[Si]1(C)CCON1**
  C=C.C[Si]1(C)NO1   activation energy 53.0 ± 0.5 kcal/mol   ΔE 23.2 ± 0.5 kcal/mol  (loss of ethylene)
  C=CO.C[Si](C)=N   activation energy 72.2 ± 0.5 kcal/mol   ΔE 14.3 ± 0.5 kcal/mol
  C=C[Si](C)(C)NO   activation energy 76.2 ± 0.5 kcal/mol   ΔE 8.1 ± 0.5 kcal/mol
  CCON=[Si](C)C   activation energy 88.7 ± 0.5 kcal/mol   ΔE 38.6 ± 0.5 kcal/mol
**C#CCSCOC**
  C=C=C.COC=S   activation energy 40.0 ± 0.5 kcal/mol   ΔE 6.2 ± 0.5 kcal/mol
  C=C=COC.C=S   activation energy 60.3 ± 0.5 kcal/mol   ΔE 25.2 ± 0.5 kcal/mol
  C=C=CSCOC   activation energy 60.9 ± 0.6 kcal/mol   ΔE 1.2 ± 0.5 kcal/mol  ([1,3] shift of a group)
  C#CCOC.C=S   activation energy 73.6 ± 2.1 kcal/mol   ΔE 28.7 ± 0.5 kcal/mol
**CC(=O)C1CS1.N#CN(S)C#N**
  C/C(OC(=N)N(S)C#N)=C1/CS1   activation energy 41.6 ± 0.8 kcal/mol   ΔE -5.5 ± 0.8 kcal/mol  (addition)
**COC=N.CSC(=N)Br**
  CO/C=N/C(=N)Br.CS   activation energy 49.8 ± 0.6 kcal/mol   ΔE 4.5 ± 0.6 kcal/mol
**C#C[C@@H]1NC(=O)[C@H]1c1ccc(C(F)(F)F)cc1**
  C#CC(Cc1ccc(C(F)(F)F)cc1)N=C=O   activation energy 98.2 ± 1.2 kcal/mol   ΔE -6.4 ± 1.2 kcal/mol
  C#C[C@H]1[C@H](c2ccc(C(F)(F)F)cc2)N1C=O   activation energy 99.1 ± 2.3 kcal/mol   ΔE 19.4 ± 1.2 kcal/mol
**CCN(C)C(=O)NC**
  CC[NH+](C)/C([O-])=N/C   activation energy 44.0 ± 0.6 kcal/mol   ΔE 26.8 ± 0.6 kcal/mol  ([1,3] hydrogen shift)
  CCN(C)/C(O)=N\C   activation energy 47.2 ± 0.6 kcal/mol   ΔE 20.0 ± 0.6 kcal/mol  ([1,3] hydrogen shift)
  CCN(C)C(=N)OC   activation energy 76.6 ± 0.6 kcal/mol   ΔE 19.8 ± 0.6 kcal/mol  ([1,3] shift of a group)
  CCN1CC1(O)NC   activation energy 80.8 ± 0.6 kcal/mol   ΔE 40.8 ± 0.6 kcal/mol
  C=C.CNC(=O)NC   activation energy 83.5 ± 0.6 kcal/mol   ΔE 20.8 ± 0.6 kcal/mol  (loss of ethylene)
**C=N/C(CC)=C(/C)C#CC**
  CCC1=NCC(C)=C=C1C   activation energy 30.3 ± 0.7 kcal/mol   ΔE 3.6 ± 0.7 kcal/mol  (ring closure (ring of 6))
  C=C1C(CC)=NC/C1=C\C   activation energy 76.5 ± 0.7 kcal/mol   ΔE -35.9 ± 0.7 kcal/mol
  C=N/C(=C/C)C(C)=C=CC   activation energy 76.6 ± 0.7 kcal/mol   ΔE 2.9 ± 0.7 kcal/mol  ([1,5] hydrogen shift)
**C/C(=C1\CCN1CO)C(C)F**
  C=O.C[C@H](C1=NCC1)[C@@H](C)F   activation energy 34.6 ± 0.8 kcal/mol   ΔE 15.7 ± 0.8 kcal/mol  (loss of formaldehyde)
  C/C(=C\CC/N=C\O)C(C)F   activation energy 74.4 ± 2.1 kcal/mol   ΔE -14.5 ± 0.8 kcal/mol